Computed reactions, easiest found (gas phase, electronic energies; ±0.8 kcal/mol)

reaction, barrier, reaction energy (kcal/mol)
C=C(/C(C)=C(/C)N)C(C)(C)N>>CC(=N)/C(C)=C(\C)C(C)(C)N  35.4  0.5
C=C(/C(C)=C(/C)N)C(C)(C)N>>C=C([NH3+])[C-](C)C(=C)C(C)(C)N  73.7  50.6